Isomers, calculated energies in kJ/mol (electronic energies, gas phase; best shapes found)

CC1=C(C(=O)C#N)O[SiH](Cl)O1 < C=C1O[SiH](Cl)O/C1=C(\O)C#N < C=C1O[Si@H](Cl)O[C@H]1C(=O)C#N < C=C(O[SiH2]Cl)C(=O)C(=O)C#N < C=C(/[O+]=[Si-]/Cl)C(=O)C(O)C#N
0, 25 ± 3, 33 ± 3, 203 ± 3, 219 ± 3

C=C/[O+]=C\C1CC1 < C=C/C=C\C[O+]=C < C1=[O+]CC1C1CC1 < [CH+](C1CC1)C1CO1 < C=[O+]/C=C/C1CC1 < C1[O+]=C1CC1CC1
0, 30 ± 1, 51 ± 1, 81 ± 1, 82 ± 1, 97 ± 1

C/C=C1\CCC(OC)=N1 < C=CC1=NC(OC)CC1 < COC/C=C1/CCC=N1 < C=C=C1CCC(OC)N1
0, 46 ± 3, 74 ± 3, 139 ± 3

C[C@H]1C[C@@](O)(Cl)C(C)(C)O1 < CC(C)OC(C)CC(=O)Cl < CC(C)OC(C)(C)C(=O)Cl < C/C=C/C(O)(Cl)C(C)(C)O < C=CCC(O)(Cl)C(C)(C)O
0, 13 ± 3, 17 ± 3, 38 ± 3, 39 ± 3

CCNNC(C)=O < CC1(O)CCNN1 < CC(=O)CCNN < CC1(O)[CH-]C[NH2+]N1
0, 35 ± 2, 60 ± 2, 339 ± 2

S=C1N[C@H]2N[C@]1(Cl)[SiH2]2 < SC1=N[C@H]2N[C@]1(Cl)[SiH2]2 < N=CNC(=S)C(=[SiH2])Cl < [SiH2-]C1(Cl)[NH+]=CNC1=S < [S-]C1=N[C@H]2[NH2+][C@]1(Cl)[SiH2]2
0, 32 ± 2, 58 ± 2, 89 ± 2, 128 ± 2

CC1(F)COC(=O)O1 < CC(=O)COC(=O)F < C=C(F)COC(=O)O < CC(F)(C=O)OC=O
0, 40 ± 2, 73 ± 2, 85 ± 2

CC(N)/C=C/C#CCl < N[C@H]1C[C@H]1C=C=CCl < C[C@H]1N[C@H]1C=C=CCl < CC([NH3+])/[C-]=C/C#CCl
0, 14 ± 2, 28 ± 2, 281 ± 2

C=N[C@]1(N)NCO[C@@]1(F)Cl < CN(N)C1=NCOC1(F)Cl < CN1N[C@]2(Cl)NCO[C@]12F < CN1N[C@]12NCO[C@@]2(F)Cl < CN([NH-])C1=[NH+]COC1(F)Cl < C[N-]NC1=[NH+]COC1(F)Cl
0, 47 ± 3, 124 ± 3, 136 ± 3, 157 ± 3, 175 ± 3

C[CH+]/C=C/C(C)C < CC[C+](C)C1CC1 < CC(C)[CH+]C1CC1 < C[C+](C)CC1CC1 < C[CH+]CCC1CC1
0, 7 ± 1, 40 ± 1, 59 ± 1, 111 ± 1